Calculated reaction path (electronic energies, gas phase; ±2 kJ/mol)

CC1=C(C)C(N)OC1 → C/C(C=N)=C(\C)CO

19
reactant, positions in Å
C 0.997 -2.069 0.347
C 0.684 -0.626 0.147
C -0.418 -0.056 -0.341
C -1.669 -0.683 -0.849
C -0.268 1.441 -0.312
N -1.295 2.061 0.478
O 1.058 1.671 0.186
C 1.679 0.434 0.504
H 1.158 -2.285 1.405
H 0.196 -2.711 -0.011
H 1.914 -2.342 -0.177
H -1.623 -1.768 -0.801
H -1.847 -0.395 -1.886
H -2.528 -0.341 -0.274
H -0.328 1.880 -1.312
H -1.227 1.743 1.437
H -1.183 3.065 0.477
H 2.602 0.330 -0.076
H 1.949 0.408 1.565

19
transition state, 234 kJ/mol above the reactant
C 0.902 -2.043 0.380
C 0.595 -0.593 0.204
C -0.465 -0.045 -0.391
C -1.628 -0.733 -1.032
C -0.541 1.446 -0.382
N -1.232 2.043 0.619
O 1.035 1.698 0.477
C 1.574 0.416 0.739
H 0.974 -2.291 1.440
H 0.144 -2.682 -0.065
H 1.864 -2.289 -0.073
H -1.518 -1.813 -1.019
H -1.741 -0.414 -2.071
H -2.548 -0.467 -0.510
H -0.433 1.933 -1.351
H 0.023 1.975 1.105
H -1.429 3.010 0.381
H 2.545 0.320 0.247
H 1.730 0.284 1.814

19
product, 52 kJ/mol relative to the reactant
C 1.044 -1.797 0.211
C 0.428 -0.439 0.354
C -0.629 -0.036 -0.381
C -1.327 -0.920 -1.388
C -1.230 1.298 -0.232
N -0.576 2.351 0.087
O 1.973 1.392 0.783
C 1.100 0.450 1.375
H 1.025 -2.319 1.170
H 0.554 -2.423 -0.528
H 2.094 -1.686 -0.065
H -0.617 -1.442 -2.024
H -1.969 -0.327 -2.039
H -1.955 -1.669 -0.902
H -2.301 1.343 -0.448
H 1.376 2.033 0.372
H -1.196 3.156 0.139
H 1.712 -0.165 2.034
H 0.347 0.955 1.986

Changing bonds at start, saddle and product (Å; atoms numbered as listed): C5–O7 1.43, 1.81, 3.36; N6–H16 1.01, 1.35, 2.00; O7–H16 2.61, 1.22, 0.97